Computed reactions and barriers (electronic energies, gas phase; products apart; from a machine-learned potential, ±0.03 eV)

reactant: CCC(=O)C(=O)[CH:1]([NH2:2])[OH:3]
product: CCC(=O)C(=O)[CH:1]=[O:3].[NH3:2]
bonds: broken C1-N2, O3-H4; formed N2-H4
barrier: 1.73 eV
reaction energy: 0.83 eV

reactant: CCC(C(=[O:2])[CH:3](N)[OH:4])=[O:1]
product: CC/C(=C(\[OH:2])[C:3](N)=[O:4])[OH:1]
bonds: broken C3-H5, O4-H6; formed O1-H5, O2-H6
barrier: 2.36 eV
reaction energy: -0.76 eV

reactant: CCC(=O)C(=O)[CH:1]([NH2:2])[OH:3]
product: CCC(=O)C(=O)[CH:1]=[NH:2].[OH2:3]
bonds: broken C1-O3, N2-H4; formed O3-H4
barrier: 2.58 eV
reaction energy: 0.69 eV